Computed barriers and reaction energies (electronic energies, gas phase; products apart; machine-learned potential)

CC[C@@H](C)[O:1][C@@:2](C)(CC)[OH:3]>>CCC(C)[OH:1].CC[C:2](C)=[O:3]
broken O1–C2, O3–H4; formed O1–H4
activation energy 43.9 ± 0.4 kcal/mol, energy change 9.6 ± 0.4 kcal/mol

CC[C@@H:1](C)[O:2][C@@:3](C)(CC)[OH:4]>>CC[C:1](C)=[O:2].CC[C:3](C)=[O:4].[H:5][H:6]
broken C1–H5, O2–C3, O4–H6; formed H5–H6
activation energy 65.6 ± 0.4 kcal/mol, energy change 29.6 ± 0.4 kcal/mol

CC[C@@](C)(O)[O:3][C@@H:1](CC)[CH3:2]>>CCC(C)(O)[OH:3].CC[CH:1]=[CH2:2]
broken C1–O3, C2–H4; formed O3–H4
activation energy 70.5 ± 0.4 kcal/mol, energy change 17.1 ± 0.4 kcal/mol

CC[C@H](C)O[C@@:1](CC)([CH3:2])[OH:3]>>CCC(C)O[C:1](CC)=[O:3].[CH4:2]
broken C1–C2, O3–H4; formed C2–H4
activation energy 78.2 ± 0.4 kcal/mol, energy change -5.4 ± 0.4 kcal/mol

CC1=C(F)[C]N([SH:1])[C:2]1>>CC1=[CH:2][N+](=[S:1])[C-]=C1F
broken S1–H3; formed C2–H3
activation energy 23.8 ± 2.1 kcal/mol, energy change -38.1 ± 2.2 kcal/mol

CC1=C(F)[C][N:1]([SH:2])[C:3]1>>CC1=[C:3]([SH:2])[N:1]=C=C1F
broken N1–S2; formed S2–C3
activation energy 26.5 ± 2.1 kcal/mol, energy change -42.6 ± 2.1 kcal/mol

CC1=C(F)[C:1][N:2]([SH:3])[C]1>>CC1=C=[N:2][C:1]([SH:3])=C1F
broken N2–S3; formed C1–S3
activation energy 27.9 ± 2.1 kcal/mol, energy change -43.6 ± 2.1 kcal/mol